Calculated reaction energies (electronic energies, gas phase; from a machine-learned potential, ±3 kJ/mol)

reaction, reaction energy (kJ/mol)
O=C1C=N[C@@H]2C[C@@]1(S)O2>>O=C=C/N=C\CC(=O)S  -18
O=C1C=N[C@@H]2C[C@@]1(S)O2>>O=C1C=NC(O)CC1=S  -52
O=C1C=N[C@@H]2C[C@@]1(S)O2>>C=C(S)C(=O)/C=N\C=O  -17
O=C1C=N[C@@H]2C[C@@]1(S)O2>>CC1N=CC(=O)C(=S)O1  -51